Isomers by computed energy, kcal/mol (gas phase, no zero-point energy; best shapes found; machine-learned potential, ±0.6 kcal/mol)

CNC(=O)CC(C)(C)C=N < C/N=C1/CC(C)(C)C(N)O1 < C/N=C(\O)CC(C)(C)C=N
0, 4, 12

C[C@@]1(O)NCC[C@H]1C(=O)O < CC(=O)C(CCN)C(=O)O < C=C(O)C(CCN)C(=O)O < NCCC1=C(O)COC1O
0, 7, 16, 29

CC/N=C/C=S < CCN1CC1=S < C1SC1N1CC1 < S=CCN1CC1 < S/C=C/N1CC1 < S[C@@H]1CN2C[C@H]12
0, 16, 17, 22, 23, 25

C[C@@H]1C[Si@@](C)(F)CC1=O < C=CC(=O)C[Si](C)(C)F < C=C/C(O)=C\[Si](C)(C)F < C=C=C(O)C[Si](C)(C)F
0, 12, 20, 39

CC(=O)CC(=O)C(F)F < C=C(OC(C)=O)C(F)F < CC(=O)CC(O)=C(F)F < C=C(O)CC(O)=C(F)F < CC1(O)CC(=C(F)F)O1
0, 1, 13, 26, 30

C[C@@H]1CNNC[C@H]1O < C=NNCC(O)CC < CNNCC(C)C=O < CCCNNCC=O < C[C@@H]1C[NH2+]N[CH-][C@H]1O
0, 10, 12, 13, 69